[4+2] cycloaddition, calculated barrier and reaction energy (gas phase, electronic energies; relative to separate molecules; from a machine-learned potential)

barrier, reaction energy in kJ/mol
COC(=O)CC#N.Nc1ccccc1 → CO[C@]1(CC#N)O[C@@]2(N)C=C[C@@H]1C=C2: 184 ± 4, 143 ± 4
CC(=O)OCc1ccc(Cl)cc1.c1ccoc1 → CC(=O)OC[C@@]12C=C[C@@](Cl)(C=C1)[C@H]1OC=C[C@H]12: 178 ± 5, 62 ± 5
C=C/C=C/OC.COC(C)=O → CO[C@H]1C=CCO[C@@]1(C)OC: 192 ± 2, 3 ± 2
C#CCC(=O)OC.c1ccncc1 → COC(=O)CC1=C[C@H]2C=C[C@@H]1N=C2: 138 ± 4, -66 ± 4
C=CC(=C)C.COC(=O)CNC(C)=O → COC(=O)CNC1(C)CC(C)=CCO1: 185 ± 4, -22 ± 4
COC(=O)CSC.c1ccoc1 → CO[C@]1(CSC)O[C@H]2C=C[C@@H]1O2: 176 ± 4, 89 ± 4